[4+2] cycloaddition, calculated (electronic energies, gas phase; relative to separate molecules; machine-learned potential, ±0.8 kcal/mol)

(barrier; kcal/mol)
- CC=C=C=CCl.CCNC(=O)F → CCN[C@]1(F)O[C@@H](C)C#C[C@H]1Cl: 49.5
- C#CC(=C)CS.C=CP(C)N → CP(N)C1C=C=C(CS)CC1: 29.4
- C=C/C=C(\O)F.CC1=NNC1N → C[C@]12CC=C[C@@](O)(F)N1N[C@@H]2N: 21.4
- C=C1NCO1.C=NC(=S)SN → NSC1=NCC2(CS1)NCO2: 25.0
- C=CC=C(N)N.Nc1noc(Cl)n1 → NC1(N)C=CCC2(N)N=C(Cl)ON12: 36.9
- CC=C=C=CCl.CCNC(=O)F → CCN[C@]1(F)O[C@@H](C)C#C[C@@H]1Cl: 47.7
- C=C/C=C/SC.CC1=C[C@H]2N[C@@H]12 → CS[C@H]1C=CC[C@@H]2[C@H]3N[C@H]3[C@]12C: 17.9
- CC=C=C=CCl.CCNC(=O)F → CCN[C@]1(F)O[C@H](Cl)C#C[C@@H]1C: 52.8
- C#CC(=C)CS.C=CP(C)N → CP(N)C1CC=C=C(CS)C1: 27.4
- N=CCOCS.O=C=NC(F)=S → O=C1N=C(F)SC(COCS)N1: 4.3
- C#CC1=CC1C.O=C(Cl)CNS → C[C@H]1C2=C=CO[C@](Cl)(CNS)[C@@H]21: 33.7
- C/C(C=O)=N/O.N=N/C(Br)=C/O → C[C@]1(C=O)NN=C(Br)[C@H](O)N1O: 17.5